Ring opening, calculated reaction energy and barrier (gas phase, no zero-point energy; closed-shell steps only)

(reaction energy, barrier; eV)
- CC(S)=C=CC1=CNC1 → C=C(C=N)C=C=C(C)S: -0.80 ± 0.03, 1.32 ± 0.03
- CN(C#N)C1=CON1C → C/N=C(/C=O)N(C)C#N: -2.62 ± 0.03, 0.74 ± 0.03
- N#CC1=CCO1 → C=CC(=O)C#N: -1.12 ± 0.02, 1.22 ± 0.02
- C=C1O[C@H](F)NO[C@@]1(C)C=O → C=C(OC(F)[NH+]=O)/C(C)=C\[O-]: 1.70 ± 0.09, 1.89 ± 0.09